Loss of ethane, calculated barrier and reaction energy (gas phase, no zero-point energy; products apart; closed-shell steps only; machine-learned potential)

barrier, reaction energy in kcal/mol
- C=N/C(F)=N/C=N/C(O)CC → C=N/C(F)=N/C=N/C=O.CC: 86.2 ± 0.8, 10.8 ± 0.8
- CCC(N)(N)C(C)ON → CC.CC(ON)C(=N)N: 94.8 ± 0.6, 7.9 ± 0.6
- CC#CC(N)(CC)CC → CC.CC#CC(=N)CC: 105.7 ± 0.6, 15.2 ± 0.6
- CC[C@@]1(O)OCN[C@@H]1OC → CC.COC1NCOC1=O: 91.7 ± 0.7, 6.8 ± 0.7
- CC[C@@](C)(O)[C@H](C)OC=S → CC.CC(=O)C(C)OC=S: 85.0 ± 0.7, 14.6 ± 0.7
- CCC(O)C1(C)CC1 → CC.CC1(C=O)CC1: 87.4 ± 0.3, 11.0 ± 0.3